Isomers, calculated energies in kcal/mol (electronic energies, gas phase; best shapes found; ±0.8 kcal/mol)

isomer,energy
CP(C)CCC=O,0.0
CC1CP(C)CO1,0.0
CP1CCCOC1,3.0
C=P1(C)CCCO1,3.9
C=CCP(C)CO,15.1
C[PH]12COCC1C2,60.6

isomer,energy
FC(F)(F)C/C=N/C(F)(F)F,0.0
FC(F)(F)C1CN1C(F)(F)F,16.2
FCC(N=C(F)F)C(F)(F)F,16.2
FC1CN(C(F)(F)F)C1(F)F,19.4
C=[N+]([CH-]C(F)(F)F)C(F)(F)F,49.0
FC(F)(F)[C-]1C[NH+]1C(F)(F)F,69.0
FC(F)(F)C1[CH-][NH+]1C(F)(F)F,76.7